Loss of acetylene: 6 computed examples (gas phase, no zero-point energy; products apart; closed-shell steps only; machine-learned potential, ±0.5 kcal/mol)

(barrier, reaction energy; kcal/mol)
C=CC(Br)N=C | C#C.C/N=C/Br | 71.9 | 39.2
C=CC(C=C)/C(C)=C\O | C#C.C/C=C/C(C)=C\O | 68.0 | 32.7
C=CC(N)C=C=O | C#C.N/C=C\C=O | 79.4 | 23.4
C=CNC(=C)C(N)=S | C#C.CC(=N)C(N)=S | 70.2 | 31.9
C=CC(Br)N=C | C#C.C/N=C\Br | 69.5 | 35.9
C=CC(F)/C(C)=N\CO | C#C.C/C(=C/F)NCO | 75.7 | 40.0